Lowest calculated barriers found (gas phase, no zero-point energy; reactants and products apart; closed-shell steps only; from a machine-learned potential)

Start: C=CC(=O)OC(=C)C(=N)N

| product | barrier (kJ/mol) | reaction energy (kJ/mol) |
|---|---|---|
| N=C(N)C(=O)CCC=C=O | 180 ± 3 | -5 ± 3 |
| C=CC12NC(N)=C(CO1)O2 | 263 ± 3 | +231 ± 3 |
| C=C=C=O.CC(=O)C(=N)N | 287 ± 3 | +161 ± 3 |
| C=CC(=O)OC1(C)NC1=N | 300 ± 3 | +110 ± 3 |

Start: CNC#CC=S.Oc1ccco1

| product | barrier (kJ/mol) | reaction energy (kJ/mol) |
|---|---|---|
| CN=C=C(C=S)C1(O)CC=CO1 | 144 ± 4 | -125 ± 4 |

Start: CSN(/C=C/O)CNO

| product | barrier (kJ/mol) | reaction energy (kJ/mol) |
|---|---|---|
| C=S.OC/C=N/CNO | 181 ± 3 | +55 ± 3 |
| CSN(C=N)/C=C/O.O | 256 ± 3 | -148 ± 3 |
| C=NO.CSN/C=C/O | 259 ± 3 | +40 ± 3 |
| CSN(/C=C/O)C(N)O | 276 ± 3 | -174 ± 3 |

Start: C[C@@H](Cl)[C@H]1N[SiH2]1

| product | barrier (kJ/mol) | reaction energy (kJ/mol) |
|---|---|---|
| C/C=C/N[SiH2]Cl | 104 ± 2 | -232 ± 2 |
| C/C(Cl)=C/[SiH2]N | 251 ± 2 | -128 ± 2 |